Easiest reactions found, calculated (electronic energies, gas phase; reactants and products apart; closed-shell steps only; machine-learned potential)

From C=C1NC(O)/C1=C/C
→ C=CC1=C(C)NC1O: reaction energy 12 ± 2 kJ/mol; Ea = 177 ± 2 kJ/mol  ([1,5] hydrogen shift)
→ C=C(N)/C(C=O)=C\C: reaction energy -74 ± 2 kJ/mol; Ea = 189 ± 2 kJ/mol
→ C/C=C(/C=O)C(C)=N: reaction energy -82 ± 2 kJ/mol; Ea = 207 ± 2 kJ/mol
→ C=C1N=C/C1=C/C.O: reaction energy 79 ± 2 kJ/mol; Ea = 260 ± 2 kJ/mol  (loss of water)
→ CC=C=C(C)NC=O: reaction energy -43 ± 2 kJ/mol; Ea = 267 ± 2 kJ/mol


From C=C(C)[C@@]1(C)C[C@@H]1CC
→ C=C(C)/C(C)=C(\C)CC: reaction energy -28 ± 2 kJ/mol; Ea = 291 ± 2 kJ/mol


From ClCC1=NCC1.N#CC1CP1O
→ OP1CC1=C=NC1(CCl)CCN1: reaction energy 48 ± 4 kJ/mol; Ea = 137 ± 4 kJ/mol  (addition)
→ N=C([C@@H]1CP1O)[C@@]1(CCl)CC=N1: reaction energy -37 ± 4 kJ/mol; Ea = 177 ± 4 kJ/mol  (addition)
→ ClCC1=NCC1.N=C=C1CP1O: reaction energy 129 ± 4 kJ/mol; Ea = 190 ± 4 kJ/mol  (hydrogen shift, carried by another molecule)


From C[C@@]1(F)S[C@@H]1CP
→ C/C(F)=C(\S)CP: reaction energy 3 ± 2 kJ/mol; Ea = 215 ± 9 kJ/mol
→ C=CC(C)(F)SP: reaction energy -24 ± 2 kJ/mol; Ea = 228 ± 2 kJ/mol
→ CC(F)(S)/C=C/P: reaction energy 10 ± 2 kJ/mol; Ea = 242 ± 2 kJ/mol
→ C=C(F)C(S)CP: reaction energy 20 ± 2 kJ/mol; Ea = 247 ± 2 kJ/mol
→ CC(=S)C(F)CP: reaction energy 1 ± 2 kJ/mol; Ea = 252 ± 2 kJ/mol
→ CC(F)(S)/C=C\P: reaction energy 19 ± 2 kJ/mol; Ea = 253 ± 2 kJ/mol
→ C=C1SC1CP.F: reaction energy 92 ± 2 kJ/mol; Ea = 270 ± 2 kJ/mol  (loss of hydrogen fluoride)